Calculated reactions (gas phase, no zero-point energy; relative to separate molecules; closed-shell steps only; machine-learned potential)

{
  "reactant": "C/C(N)=N\\O.O=C1CS1",
  "reactions_kj_mol": [
    {
      "product": "C/C(N)=N\\OC1(O)CS1",
      "barrier": 150,
      "error": 3,
      "type": "addition"
    }
  ]
}

---

{
  "reactant": "C[C@@H]1[C@@H]2SCCP(C)N12",
  "reactions_kj_mol": [
    {
      "product": "C=CC1N=[PH](C)CCS1",
      "barrier": 167,
      "error": 3
    },
    {
      "product": "CCC1=NP(C)CCS1",
      "barrier": 292,
      "error": 9
    },
    {
      "product": "CC1=NP(C)CCSC1",
      "barrier": 295,
      "error": 3
    }
  ]
}

---

{
  "reactant": "N[C@@H]1C[C@H](CO)CO1",
  "reactions_kj_mol": [
    {
      "product": "N=CCC(CO)CO",
      "barrier": 232,
      "error": 2
    },
    {
      "product": "N/C=C/C(CO)CO",
      "barrier": 298,
      "error": 2
    },
    {
      "product": "N.OCC1C=COC1",
      "barrier": 302,
      "error": 2,
      "type": "loss of ammonia"
    },
    {
      "product": "NCC(CO)CC=O",
      "barrier": 308,
      "error": 2
    },
    {
      "product": "C=C1COC(N)C1.O",
      "barrier": 311,
      "error": 2,
      "type": "loss of water"
    },
    {
      "product": "C=C(CO)CC(N)O",
      "barrier": 360,
      "error": 2
    },
    {
      "product": "N[C@@H]1C[C@H](O)CCO1",
      "barrier": 434,
      "error": 2
    }
  ]
}

---

{
  "reactant": "C=NN(C=S)C1CN1",
  "reactions_kj_mol": [
    {
      "product": "C#N.S/C=N/C1CN1",
      "barrier": 181,
      "error": 2,
      "type": "loss of hydrogen cyanide"
    },
    {
      "product": "C=NN(C=S)/C=[NH+]/[CH2-]",
      "barrier": 184,
      "error": 3,
      "type": "ring opening"
    },
    {
      "product": "C#N.S/C=N\\C1CN1",
      "barrier": 197,
      "error": 2,
      "type": "loss of hydrogen cyanide"
    },
    {
      "product": "C1=NC1.C=N/N=C\\S",
      "barrier": 231,
      "error": 2
    },
    {
      "product": "C=NN1[C@@H](S)N2C[C@@H]21",
      "barrier": 237,
      "error": 2
    },
    {
      "product": "S=CN1NCN2CC21",
      "barrier": 390,
      "error": 3
    }
  ]
}

---

{
  "reactant": "B[C@@H](N)[C@@](S)([C@H](C)O)N(C)C",
  "reactions_kj_mol": [
    {
      "product": "B[C@@H](N)[C@@]([S-])([C@H](C)O)[NH+](C)C",
      "barrier": 138,
      "error": 3,
      "type": "[1,3] hydrogen shift"
    }
  ]
}

---

{
  "reactant": "OC(Cl)(CS)C1=CC1",
  "reactions_kj_mol": [
    {
      "product": "Cl.O=C(CS)C1=CC1",
      "barrier": 122,
      "error": 2,
      "type": "loss of hydrogen chloride"
    },
    {
      "product": "C=C/C(Cl)=C(\\O)CS",
      "barrier": 158,
      "error": 2
    },
    {
      "product": "Cl.O/C(=C\\S)C1=CC1",
      "barrier": 182,
      "error": 2,
      "type": "loss of hydrogen chloride"
    },
    {
      "product": "OCC=C=C(Cl)CS",
      "barrier": 276,
      "error": 9
    }
  ]
}